Isomers, calculated energies in kJ/mol (gas phase, no zero-point energy; best shapes found; machine-learned potential)

isomer,energy
[O-]/[PH+]=N\C=S,0
C1=NOPS1,63 ± 2
S=CN1OP1,224 ± 2

isomer,energy
C[C@]1(Br)CC=C[C@@H]1O,0
C[C@]1(Br)CC[C@@H]2O[C@@H]21,28 ± 2
CC(Br)C/C=C\C=O,29 ± 2
C[C@]1(Br)C[C@H]1/C=C/O,99 ± 2

isomer,energy
C=C/C=C\C(F)(F)F,0
F[C@H]1[C@@H]2C[C@@H]2C1(F)F,97 ± 2
FC(F)(F)C1[C@H]2C[C@H]12,100 ± 2

isomer,energy
CC1SB(CO)C1=N,0
CC1=[S+][B-](CO)=C1N,37 ± 2
CC1=[S+][BH-](CO)C1=N,98 ± 2
CC12OC[BH-]([SH+]1)C2=N,111 ± 3
CC1=C(N)[BH-]2CO[S+]21,121 ± 2
CC1SOCBC1=N,134 ± 2
CC(=S)C#[N+][BH2-]CO,139 ± 2
C[C]S[BH-](C#[NH+])CO,263 ± 2

isomer,energy
CC(C)C(C)CNC=O,0
CC(C)C(C)(C=O)CN,64 ± 3
CC(C)C(C)(C=N)CO,92 ± 3
CC(C)[C@]1(C)CN[C@@H]1O,106 ± 3

isomer,energy
COCC1C=C(c2ccccc2)C1,0
COC[C@H]1[C@H]2[C@H](c3ccccc3)[C@@H]12,91 ± 2
COCCC1=CC1c1ccccc1,105 ± 2

isomer,energy
CN/C(N)=C(/C)C=O,0
C/N=C(N)/C(C)=C\O,8 ± 2
C/N=C([NH3+])\C(C)=C\[O-],187 ± 2

isomer,energy
C=C/C=C/OC,0
COC1C=CC1,62 ± 1
COC1[C@H]2C[C@H]12,121 ± 1
CO[C]C1CC1,205 ± 1
[CH2-]/[O+]=C/C1CC1,257 ± 1

isomer,energy
C=C/C=C/S,0
S=CC1CC1,25 ± 2
S[C@H]1[C@@H]2C[C@H]12,123 ± 2

isomer,energy
O=CCBF,0
B[C@H]1O[C@H]1F,308 ± 1
FC1[BH2-]C=[O+]1,343 ± 1